Computed barriers and reaction energies (gas phase, electronic energies; relative to the pair in contact; products in contact; from a machine-learned potential, ±0.7 kcal/mol)

C=C[O-:2].O=S(=O)(Cl)[CH2:1]OC(F)(F)F>>C=C[OH:2].O=S([O-])(Cl)=[CH:1]OC(F)(F)F
broken C1–H3; formed H3–O2
ΔE -8.1 kcal/mol, Ea = 0.4 kcal/mol

C=C[O-:6].O=[S:2]([CH2:1][O:5]C(F)(F)F)(=[O:3])[Cl:4]>>C=C[O:6][Cl:4].FC(F)(F)[O-:5].O=[S:2]1[CH2:1][O:3]1
broken C1–O5, S2–Cl4; formed C1–O3, Cl4–O6
ΔE 43.8 kcal/mol, Ea = 55.2 kcal/mol

---

O=C[CH2:1][S:2](=O)(=O)Cl.[Cl-:3]>>O=C[CH2:1][Cl:3].O=[S:2]([O-])Cl
broken C1–S2; formed C1–Cl3
ΔE -13.1 kcal/mol, Ea = 14.9 kcal/mol

O=S(=O)(Cl)[CH2:1][CH:2]=O.[Cl-:3]>>O=S([O-])(Cl)=[CH2:1].O=[CH:2][Cl:3]
broken C1–C2; formed C2–Cl3
ΔE 23.4 kcal/mol, Ea = 31.6 kcal/mol

O=[S:2](=O)([CH2:1][CH:4]=O)[Cl:3].[Cl-:5]>>O=[S:2](=O)=[CH2:1].[Cl-:3].[ClH:5].[O+]#[C-:4]
broken C1–C4, S2–Cl3, C4–H6; formed H6–Cl5
ΔE 18.6 kcal/mol, Ea = 36.8 kcal/mol

---

C=CC[CH2:1]S(=O)(=O)Cl.N#[C-:2]>>C=CC[CH:1]=S(=O)([O-])Cl.N#[CH:2]
broken C1–H3; formed H3–C2
ΔE 0.2 kcal/mol, Ea = 7.6 kcal/mol

C=CCC[S:1](=O)(=O)[Cl:2].N#[C-:3]>>C=CCC[S:1](=O)(=O)[C:3]#N.[Cl-:2]
broken S1–Cl2; formed S1–C3
ΔE -15.8 kcal/mol, Ea = 7.9 kcal/mol

N#[C-:2].O=S(=O)(Cl)CCC=[CH2:1]>>N#[C:2][CH2:1][CH-]CCS(=O)(=O)Cl
formed C1–C2
ΔE 19.4 kcal/mol, Ea = 26.2 kcal/mol

C=[CH:1]CCS(=O)(=O)Cl.N#[C-:2]>>[CH2-][CH:1](CCS(=O)(=O)Cl)[C:2]#N
formed C1–C2
ΔE 20.9 kcal/mol, Ea = 27.6 kcal/mol

C=CCC[S:1](=O)(Cl)=[O:2].N#[C-:3]>>C=CCC[S:1](=O)Cl.N#[C:3][O-:2]
broken S1–O2; formed O2–C3
ΔE -24.0 kcal/mol, Ea = 36.5 kcal/mol

---

COC(=O)[CH2:1][S:2](=O)(=O)Cl.[N-]=[N+]=[N-:3]>>COC(=O)[CH2:1][N:3]=[N+]=[N-].O=[S:2]([O-])Cl
broken C1–S2; formed C1–N3
ΔE -26.5 kcal/mol, Ea = 15.0 kcal/mol

COC(=O)C[S:1](=O)(=O)[Cl:2].[N-]=[N+]=[N-:3]>>COC(=O)C[S:1](=O)(=O)[N:3]=[N+]=[N-].[Cl-:2]
broken S1–Cl2; formed S1–N3
ΔE -10.4 kcal/mol, Ea = 33.1 kcal/mol

---

C=[O+:2][CH3:3].O=S(Cl)(CCl)=[O:1]>>C=[O:2].O=S(Cl)(CCl)=[O+:1][CH3:3]
broken O2–C3; formed O1–C3
ΔE 13.5 kcal/mol, Ea = 23.6 kcal/mol

---

C[S-:2].O=S(=O)(Cl)[CH2:1]Br>>C[SH:2].O=S([O-])(Cl)=[CH:1]Br
broken C1–H3; formed H3–S2
ΔE -4.7 kcal/mol, Ea = 1.1 kcal/mol

C[S-:3].O=[S:1](=O)(CBr)[Cl:2]>>C[S:3][S:1](=O)(=O)CBr.[Cl-:2]
broken S1–Cl2; formed S1–S3
ΔE -27.2 kcal/mol, Ea = 7.1 kcal/mol

C[S-:3].O=[S:2](=O)(Cl)[CH2:1]Br>>C[S:3][CH2:1]Br.O=[S:2]([O-])Cl
broken C1–S2; formed C1–S3
ΔE -48.7 kcal/mol, Ea = 12.6 kcal/mol